Isomers, calculated energies in kcal/mol (gas phase, electronic energies; best shapes found; from a machine-learned potential)

isomer,energy
C/C=C\CCCB(Cl)N=O,0.0
C[C@H](Cl)[C@H]1CCCB1N=O,0.9 ± 2.1
CC(Cl)/C=C/CCBN=O,22.0 ± 2.1
C=CC[C@@H](BN=O)[C@H](C)Cl,24.3 ± 2.1

isomer,energy
CCC/C(F)=C1/CB1C,0.0
CBC=C=C(F)CCC,0.2 ± 0.6
C#CC(F)(BC)CCC,7.4 ± 0.6

isomer,energy
CC(C)/C(S)=C/CN,0.0
CC(C)[C@H](S)[C@H]1CN1,11.7 ± 0.6
[CH2-]/[NH+]=C/C(S)C(C)C,33.0 ± 0.6

isomer,energy
C/C(Br)=N/C(C)C(=O)C#N,0.0
C/C(Br)=N/C(C)=C(/O)C#N,2.7 ± 0.7
C=C(Br)NC(C)C(=O)C#N,11.5 ± 0.7

isomer,energy
C=CC1=NC(OC)C1,0.0
COC/C=C1\CC=N1,11.4 ± 0.6
C=CN=C=CCOC,12.1 ± 0.6
COCC#CCC=N,14.4 ± 0.6
COCCC1=CC=N1,42.6 ± 0.6

isomer,energy
C=CC1=CCC(=S)OBO1,0.0
C=CC1=COBOC(=S)C1,1.5 ± 0.7
C=CC1C=CC(=S)OBO1,9.4 ± 0.7
C=C=CC1CC(=S)OBO1,14.5 ± 0.7
C[C@@]12[C@H]3[C@@H]1OBOC(=S)[C@H]32,25.1 ± 0.7
C=C1[C@@H]2CC(=S)OBO[C@H]12,27.2 ± 0.7
C=C1[C@H](C=C=S)[C@@H]1OBO,43.4 ± 0.7
C=C1[C@H]2OBO[C@]3(S)C[C@]123,49.1 ± 0.7

isomer,energy
Nc1ccc(CCl)cc1,0.0
N=C1C=CC(CCl)C=C1,25.9 ± 0.6
N=C1C=CC(CCl)=CC1,27.1 ± 0.6
ClCC1=C[C@H]2N[C@H]2C=C1,43.8 ± 0.6

isomer,energy
CBC(N)/C=C\Cl,0.0
CB[C@H]1N[C@@H]1CCl,4.1 ± 0.5
CB[C@H]1N[C@H]1CCl,6.5 ± 0.5
CB1[C@H](CCl)[C@@H]1N,10.8 ± 0.5

isomer,energy
C#C[C@H](O)[C@@H]([SiH3])NC(=O)CN,0.0
C#C[C@H](O)[C@](N)([SiH3])C(=O)CN,14.6 ± 0.8
N=C([SiH3])C(O)(C=C=CO)CN,16.8 ± 0.8
C#C[C@H](O)[C@@]1([SiH3])N[C@@]1(O)CN,30.8 ± 0.8
C=C1O[C@@H]1[C@@]1([SiH3])N[C@@]1(O)CN,34.0 ± 0.8
C#CC(O)[C-]([SiH3])/[NH+]=C(/O)CN,55.9 ± 0.8

isomer,energy
N/C=[NH+]/C(=O)C#C[O-],0.0
NCN1C(=O)C1=C=O,31.7 ± 0.6
NCN1OC1=C=C=O,61.2 ± 0.6